Loss of hydrogen: 12 computed examples (gas phase, no zero-point energy; products apart; closed-shell steps only; from a machine-learned potential, ±0.5 kcal/mol)

(reaction energy; kcal/mol)
COCC(=O)[SiH2]C(C)(C)O>>COCC(=O)[SiH]1OC1(C)C.[H][H]  +21.9
[BH3-][SH+]CB(O)O>>BSCB(O)O.[H][H]  +1.0
C=C=C([SiH3])C(C)N>>C=C=C1[SiH2]NC1C.[H][H]  +17.4
C/N=C(/Cl)C(C)C>>C=NC(Cl)=C(C)C.[H][H]  +32.7
C[BH2-][NH2+]CCBr>>CBNCCBr.[H][H]  -2.8
[BH3-]N(C#[NH+])CC(C)=O>>Bn1cc(C)oc1=N.[H][H]  -15.0
CC(C)(PF)C(F)S>>CC(C)(PF)C(F)=S.[H][H]  +27.2
C[BH2-][NH2+]CCBr>>C[BH-]1[NH2+]CC1Br.[H][H]  +21.2
CNOC(O)O>>CNOC(=O)O.[H][H]  +8.1
C/C=C(/C)C(O)F>>C/C=C(/C)C(=O)F.[H][H]  +12.5
CCC(=CN)CC>>C/C=C(\C=N)CC.[H][H]  +30.4
CN(C)[SiH2]F>>CN1C[SiH]1F.[H][H]  +52.8